Calculated barriers for different R in [R]C=C=O with vinyl alcohol (addition) (gas phase, no zero-point energy; relative to separate molecules; lowest routes found)

R = aminomethyl: C=CO.NCC=C=O → NCCC(=O)CC=O

barrier, kJ/mol
C=CO.NCC=C=O → NCCC(=O)CC=O: 90 ± 2
C=C(C)C=C=O.C=CO → C=C(C)CC(=O)CC=O: 127 ± 2
C=CO.O=C=CC=O → O=CCC(=O)CC=O: 74 ± 1
C#CC=C=O.C=CO → C#CCC(=O)CC=O: 75 ± 1
C=CO.O=C=COC(F)(F)F → O=CCC(=O)COC(F)(F)F: 39 ± 3
C=CO.CC#CC=C=O → CC#CCC(=O)CC=O: 78 ± 2
C=C=O.C=CO → CC(=O)CC=O: 89 ± 1